Computed activation energies (gas phase, no zero-point energy; relative to separate molecules)

reaction, barrier (kcal/mol)
C/C=N/C=N/O>>CC1N=CN1O,33.5 ± 0.4
C/C=N/C=N/O>>C/C=N/C#N.O,63.2 ± 0.4
CC[Si](C)(S)Br.N=C1CCSC1>>CC[Si](C)([S-])Br.[NH2+]=C1CCSC1,1.0 ± 0.8